Computed activation energies (electronic energies, gas phase; machine-learned potential, ±0.4 kcal/mol)

**OP1#CC=N1**
- C#C/N=P/O: barrier 14.9 kcal/mol
- O/P=C1C=N\1: barrier 15.1 kcal/mol
- O=PC1C=N1: barrier 35.4 kcal/mol